Computed reactions and their energies (gas phase, no zero-point energy; products apart; machine-learned potential, ±0.7 kcal/mol)

Reactant: COC(N)(O)C(C)=O
Product: CC(=O)C(N)=O.CO
Reaction energy: -1 kcal/mol

Reactant: COC(N)(O)C(C)=O
Product: COC(=O)C(C)=O.N
Reaction energy: +2 kcal/mol

Reactant: COC(N)(O)C(C)=O
Product: COC(=N)C(C)=O.O
Reaction energy: +8 kcal/mol

Reactant: COC(N)(O)C(C)=O
Product: CO[C@@]1(O)N[C@]1(C)O
Reaction energy: +25 kcal/mol

Reactant: C=CCOC/C=C/OC(F)(F)F
Product: C=CC.O=C/C=C/OC(F)(F)F
Reaction energy: -1 kcal/mol

Reactant: C=CCOC/C=C/OC(F)(F)F
Product: C=CC=O.C=CCOC(F)(F)F
Reaction energy: +1 kcal/mol

Reactant: C=CCOC/C=C/OC(F)(F)F
Product: C=C=C.OC/C=C/OC(F)(F)F
Reaction energy: +25 kcal/mol

Reactant: C=CCOC/C=C/OC(F)(F)F
Product: FC(F)(F)O/C=C1\CCCOC1
Reaction energy: -24 kcal/mol